Isomers by computed energy, kcal/mol (electronic energies, gas phase; best shapes found; ±0.8 kcal/mol)

| isomer | energy |
|---|---|
| CC(=O)NC(=S)Cc1ccco1 | 0 |
| C/C(O)=N\C(=S)Cc1ccco1 | 11 |
| C=C(O)NC(=S)Cc1ccco1 | 15 |
| CC(=O)N1C(=S)CC12C=CCO2 | 16 |